Computed reactions and their energies (gas phase, no zero-point energy; reactants and products apart; machine-learned potential, ±2 kJ/mol)

C=C(O)CN.N=NC(F)CO

| product | reaction energy (kJ/mol) |
|---|---|
| N/C=C(\O)CNNC(F)CO | -95 |
| NCC(O)CN/N=C(/F)CO | -88 |
| NCC(O)CN/N=C(\F)CO | -93 |


C[Si](C)(C)O/C=C/S

| product | reaction energy (kJ/mol) |
|---|---|
| C[Si](C)(C)C(S)C=O | 55 |
| C[Si](C)(C)OCC=S | 10 |
| C=[Si](C)C.O=CCS | 290 |
| C[SiH](C)C.O=C=CS | 198 |
| C#CS.C[Si](C)(C)O | 122 |